Calculated reactions (gas phase, no zero-point energy; reactants and products apart; closed-shell steps only)

C1=CC([CH:3]=[CH2:4])[CH:1]=[CH:2]O1>>C1=C[C@H]2[C@H:1]3[C@@H:2](O1)[CH2:4][C@@H:3]23
formed C1-C3, C2-C4
Ea = 68.3 ± 2.0 kcal/mol, energy change 10.6 ± 0.3 kcal/mol

C=C[CH:1]1C=CO[CH:3]=[CH:2]1>>C=C[C@:1]12C=CO[C@H:3]1[CH2:2]2
broken C1-H4; formed C1-C3, C2-H4
Ea = 71.4 ± 2.0 kcal/mol, energy change 11.7 ± 0.3 kcal/mol

C=C[CH:1]1C=C[O:4][CH:3]=[CH:2]1>>C=C/[CH:1]=C\C=[O:4].[CH:2]#[CH:3]
broken C1-C2, C3-O4
Ea = 71.8 ± 0.3 kcal/mol, energy change 41.8 ± 0.4 kcal/mol

C1=C[CH:1]([CH:3]=[CH2:4])C=[CH:2]O1>>C1=C[CH:1]=C[CH2:2]O1.[CH:3]#[CH:4]
broken C1-C3, C4-H5; formed C2-H5
Ea = 77.3 ± 0.4 kcal/mol, energy change 40.5 ± 0.3 kcal/mol

C=CC1C=[CH:2][O:3]C=[CH:1]1>>C=C[C@@H]1C=[CH:2][C@H:1]1C=[O:3]
broken C2-O3; formed C1-C2
Ea = 88.7 ± 2.0 kcal/mol, energy change 14.9 ± 0.3 kcal/mol

C1=CC(C=[CH2:3])[CH:1]=[CH:2]O1>>C1=C[C@@H]2C=[CH:3][C@@H:1]2[CH2:2]O1
broken C3-H4; formed C1-C3, C2-H4
Ea = 107.9 ± 0.3 kcal/mol, energy change 10.5 ± 0.3 kcal/mol


C1=CC(C([NH2:1])=[O:2])C=CO1>>C1=CC(C(=[NH:1])[OH:2])C=CO1
broken N1-H3; formed O2-H3
Ea = 46.4 ± 0.6 kcal/mol, energy change 11.3 ± 0.6 kcal/mol

NC([CH:1]1C=COC=C1)=[O:2]>>NC(=[C:1]1C=COC=C1)[OH:2]
broken C1-H3; formed O2-H3
Ea = 64.7 ± 0.6 kcal/mol, energy change 15.7 ± 0.6 kcal/mol

O=C(C1C=CO[CH:2]=[CH:1]1)[NH2:3]>>O=C1[C@@H]2C=CO[C@@H:2]([CH2:1]2)[NH:3]1
broken N3-H4; formed C1-H4, C2-N3
Ea = 67.7 ± 0.6 kcal/mol, energy change -10.5 ± 0.6 kcal/mol

O=[C:3]([CH:1]1C=CO[CH:2]=C1)[NH2:4]>>C1=C[CH:1]=C[CH2:2]O1.O=[C:3]=[NH:4]
broken C1-C3, N4-H5; formed C2-H5
Ea = 68.2 ± 0.6 kcal/mol, energy change 19.4 ± 0.7 kcal/mol

C1=CC(C([NH2:3])=[O:4])[CH:2]=[CH:1]O1>>C1=C[C@H]2C(=[NH:3])[O:4][C@@H:1](O1)[CH2:2]2
broken N3-H5; formed C1-O4, C2-H5
Ea = 80.8 ± 0.6 kcal/mol, energy change 7.0 ± 0.6 kcal/mol

O=[C:2]([CH:1]1C=COC=C1)[NH2:3]>>C1=C[CH2:1]C=CO1.O=[C:2]=[NH:3]
broken C1-C2, N3-H4; formed C1-H4
Ea = 86.6 ± 0.6 kcal/mol, energy change 17.2 ± 0.6 kcal/mol


CC1C2=[PH:4]3[C:1]2(N)[N:2](C1C)[NH:3]3>>C[C@H]1C(=[PH:4]=[NH:3])[C:1](N)=[N:2][C@@H]1C
broken C1-P4, N2-N3
Ea = 22.1 ± 2.1 kcal/mol, energy change -59.9 ± 0.7 kcal/mol

CC1C(C)[C:1]2=[PH:2]3NN1C23N>>C[C@@H]1[C@@H](C)[C@@H:1]2[C@]3(N)N1N[P:2]32
broken P2-H3; formed C1-H3
Ea = 23.1 ± 0.7 kcal/mol, energy change -40.0 ± 0.7 kcal/mol

CC1C(C)[C:1]2=[PH:4]3NN1[C:2]23[NH2:3]>>C[C@@H]1[C@@H](C)[C@@H:1]2[C:2](=[NH:3])N1N[PH:4]2
broken C2-P4, N3-H5; formed C1-H5
Ea = 31.2 ± 0.7 kcal/mol, energy change -50.1 ± 0.7 kcal/mol

CC1C2=[PH:4]3N[N:3](C1C)[C:1]23[NH2:2]>>C[C@H]1C(=[C:1]=[NH:2])[PH:4]N[NH:3][C@@H]1C
broken C1-N3, C1-P4, N2-H5; formed N3-H5
Ea = 38.7 ± 0.7 kcal/mol, energy change -41.1 ± 0.7 kcal/mol


C[C:2](C=[CH2:1])(CCl)[CH2:3][CH3:4]>>C/[C:2](=C/[CH3:1])CCl.[CH2:3]=[CH2:4]
broken C2-C3, C4-H5; formed C1-H5
Ea = 58.7 ± 0.6 kcal/mol, energy change 24.2 ± 0.6 kcal/mol

CC(CCl)([CH:2]=[CH2:1])[CH2:3]C>>C[C@@]1(CCl)[CH2:2][CH2:1][C@@H:3]1C
broken C3-H4; formed C1-C3, C2-H4
Ea = 80.5 ± 2.1 kcal/mol, energy change 0.8 ± 0.6 kcal/mol

CCC(C)([CH:2]=[CH2:1])[CH2:3]Cl>>CC[C@@]1(C)[C@@H:2]([CH3:1])[C@@H:3]1Cl
broken C3-H4; formed C1-H4, C2-C3
Ea = 81.0 ± 2.1 kcal/mol, energy change 5.2 ± 0.6 kcal/mol


COC/[CH:1]=N/[CH2:2][CH2:3][OH:4]>>COC[CH2:1]N=[CH2:2].[CH2:3]=[O:4]
broken C2-C3, O4-H5; formed C1-H5
Ea = 53.2 ± 0.6 kcal/mol, energy change 23.0 ± 0.6 kcal/mol

CO[CH2:2]/C=[N:1]/CCO>>CO/[CH:2]=C/[NH:1]CCO
broken C2-H3; formed N1-H3
Ea = 69.1 ± 0.6 kcal/mol, energy change 4.9 ± 0.6 kcal/mol

COC/C=N/[CH2:1][CH2:2][OH:3]>>COC/C=N/[CH:1]=[CH2:2].[OH2:3]
broken C1-H4, C2-O3; formed O3-H4
Ea = 76.5 ± 0.6 kcal/mol, energy change 10.2 ± 0.6 kcal/mol


C[NH2:3].c1csc(C[N:2]=[CH2:1])c1>>C[NH:3][CH2:1][NH:2]Cc1cccs1
broken N3-H4; formed C1-N3, N2-H4
Ea = 40.2 ± 0.7 kcal/mol, energy change -16.5 ± 0.7 kcal/mol

C=NC[c:1]1scc[cH:2]1.C[NH2:3]>>C=NC[C:1]1([NH:3]C)SC=C[CH2:2]1
broken N3-H4; formed C1-N3, C2-H4
Ea = 55.1 ± 0.7 kcal/mol, energy change -4.1 ± 0.7 kcal/mol

C=NCc1c[cH:1][cH:2]s1.C[NH2:3]>>C=NCC1=C[CH2:1][CH:2]([NH:3]C)S1
broken N3-H4; formed C1-H4, C2-N3
Ea = 59.5 ± 0.7 kcal/mol, energy change -1.5 ± 0.7 kcal/mol

C=NC[c:1]1scc[cH:2]1.C[NH2:3]>>C=NC[C@@H:1]1SC=C[C@H:2]1[NH:3]C
broken N3-H4; formed C1-H4, C2-N3
Ea = 60.2 ± 0.7 kcal/mol, energy change 0.0 ± 0.7 kcal/mol